Calculated reactions, lowest barriers found (electronic energies, gas phase; relative to separate molecules; products apart, ions in contact; closed-shell steps only; from a machine-learned potential)

reaction, barrier, reaction energy (kcal/mol)
C1=CCC=C1.CC(=O)NC(F)F >> C[C@@]1(NC(F)F)O[C@H]2C=C[C@@H]1C2  35 ± 1  7 ± 1
C1=CCC=C1.CC(=O)NC(F)F >> CC(O)(NC(F)F)C1C=CC=C1  36 ± 1  0 ± 1
C1=CCC=C1.CC(=O)NC(F)F >> CC(=O)N(C(F)F)C1C=CCC1  48 ± 1  -13 ± 1
C1=CCC=C1.CC(=O)NC(F)F >> CC(=O)NC(F)(F)C1C=CCC1  58 ± 1  -23 ± 1
C1=CCC=C1.CC(=O)NC(F)F >> C1=CCC=C1.C=C(O)NC(F)F  74 ± 1  24 ± 1
C1=CCC=C1.CC(=O)NNC(C)=O >> CC(=O)NN[C@@]1(C)O[C@H]2C=C[C@@H]1C2  33 ± 1  6 ± 1
C1=CCC=C1.CCNC(C)=O >> CCNC(C)(O)C1C=CC=C1  32 ± 1  6 ± 1
C1=CCC=C1.CCNC(C)=O >> CC(=O)N[C@@H](C)[C@H]1C=CCC1  50 ± 2  -21 ± 1
C1=CCC=C1.CCNC(C)=O >> C=C(NCC)OC1CC=CC1  51 ± 1  13 ± 1
C1=CCC=C1.CCNC(C)=O >> CC(=O)N[C@@H](C)[C@@H]1C=CCC1  53 ± 2  -18 ± 1
C1=CCC=C1.CCNC(C)=O >> CCNC(=O)CC1C=CCC1  54 ± 1  -19 ± 1
C1=CCC=C1.CCNC(C)=O >> CC(=O)NCCC1C=CCC1  57 ± 1  -18 ± 1
C=[N+]=[N-].COCC(N)=O >> COCC1(N)N=NCO1  32 ± 1  -7 ± 1
C=[N+]=[N-].COCC(N)=O >> N#N.[CH2-][O+](C)CC(N)=O  33 ± 1  24 ± 1
C=[N+]=[N-].COCC(N)=O >> C#[N+][N-]C(N)(O)COC  45 ± 1  26 ± 1
C=[N+]=[N-].COCC(N)=O >> COCC(=O)NCN=N  50 ± 1  -11 ± 1
C=[N+]=[N-].NC(=O)CC1CCC1 >> C=NNC1(CC(N)=O)CCC1  55 ± 1  -21 ± 1
CC(=O)NS(C)=O.CNC >> C/C([O-])=N/S(C)=O.C[NH2+]C  31 ± 1  -11 ± 1
CC(=O)NS(C)=O.CNC >> CN(C)C(C)(O)NS(C)=O  31 ± 1  -4 ± 1